Easiest reactions found, calculated (gas phase, electronic energies; relative to the pair in contact; products in contact; machine-learned potential, ±2 kJ/mol)

# COOC[SiH3].O=[N+]=O

| product | barrier (kJ/mol) | reaction energy (kJ/mol) | kind |
|---|---|---|---|
| C=[O+][SiH3].CO[N+](=O)[O-] | 13 | -348 |  |
| CO[O+]1C[SiH2-]1O[NH+]=O | 106 | -205 |  |